Isomers by computed energy, kcal/mol (gas phase, electronic energies; best shapes found; ±0.6 kcal/mol)

| isomer | energy |
|---|---|
| NO[C@H]1O[C@@H](F)CN1N | 0 |
| NN1[C@H](CF)NO[C@H]1O | 2 |
| NOC(O)N(N)/C=C\F | 15 |
| N=[N+]([CH-]CF)C(O)ON | 30 |
| NOC(O)N([NH3+])/[C-]=C\F | 85 |

| isomer | energy |
|---|---|
| N=C(O)C1C=C(Br)OC1 | 0 |
| NC(=O)C(C#CBr)CO | 15 |
| N/C(O)=C(/C#CBr)CO | 30 |
| N=C(O)C(C#CBr)CO | 30 |
| N[C@]1(O)OC[C@@H]1C#CBr | 42 |